[R]CCCl with methoxide (substitution at carbon): calculated barriers against R (gas phase, electronic energies; relative to the pair in contact; products in contact; lowest routes found; machine-learned potential)

R = 4-pyridyl: C[O-].ClCCc1ccncc1 → COCCc1ccncc1.[Cl-]

| R | barrier (eV) | reaction energy (eV) |
|---|---|---|
| fluoromethyl | 0.23 ± 0.02 | -1.89 ± 0.02 |
| 4-chlorophenyl | 0.26 ± 0.04 | -1.81 ± 0.04 |
| trifluoromethyl | 0.27 ± 0.03 | -1.87 ± 0.03 |
| 4-pyridyl | 0.28 ± 0.03 | -1.78 ± 0.03 |
| fluoro | 0.31 ± 0.02 | -1.82 ± 0.02 |